Loss of hydrogen chloride: 10 computed examples (gas phase, no zero-point energy; products apart; closed-shell steps only; machine-learned potential, ±0.6 kcal/mol)

barrier, reaction energy in kcal/mol
O=C=NC(O)Cl>>Cl.O=C=NC=O  28.4  2.4
O=N[C@]1(Cl)NOC[C@H]1O>>Cl.O=NC1=NOCC1O  28.8  1.9
COC#CC(Cl)NF>>COC#C/C=N/F.Cl  33.5  2.9
CC#C/N=C(\Cl)CCO>>CC#C/N=C1/CCO1.Cl  45.6  20.4
CC=C=C(CCl)OC(C)(C)F>>C=C(C#CC)OC(C)(C)F.Cl  50.4  14.2
FCC1=NCCC1Cl>>Cl.FCC1=NCC=C1  54.5  13.6
O=C1CCC(F)(Cl)C1>>Cl.O=C1CC=C(F)C1  57.3  20.2
C=CCOCCCl>>C=CCOC=C.Cl  63.3  14.1
C=CC(CS)CCCl>>C=CC(C=C)CS.Cl  64.1  19.5
C[C@H](Cl)[C@H]1C[C@@H]1OP>>C/C=C1/CC1OP.Cl  69.0  30.5